[R]CO with methylenetrimethylphosphorane: calculated barriers against R (electronic energies, gas phase; relative to separate molecules; closed-shell steps only; lowest routes found; machine-learned potential, ±0.7 kcal/mol)

R = ethynyl: C#CCO.C=P(C)(C)C → C#CCCP(C)(C)(C)O

| R | barrier (kcal/mol) | reaction energy (kcal/mol) |
|---|---|---|
| ethynyl | 60.6 | -32.5 |
| methoxymethyl | 69.5 | -29.4 |
| H | 64.5 | -32.2 |
| methyl | 65.9 | -29.3 |
| ethyl | 69.3 | -29.4 |
| difluoromethyl | 64.1 | -31.2 |